Calculated reactions, lowest barriers found (gas phase, electronic energies; products apart; closed-shell steps only; machine-learned potential)

Reactions of C=NCC(CC)(CC)CC
* C=NC.CC=C(CC)CC, barrier 55.7 ± 0.7 kcal/mol, ΔE = +21.4 ± 0.7 kcal/mol
* [C-]#[N+]CC(CC)(CC)CC.[H][H], barrier 86.5 ± 0.7 kcal/mol, ΔE = +28.1 ± 0.7 kcal/mol
* CCC1(CC)CNCC1C, barrier 97.3 ± 0.7 kcal/mol, ΔE = -12.6 ± 0.7 kcal/mol
* C.C=NC1CC1(CC)CC, barrier 105.8 ± 2.1 kcal/mol, ΔE = +21.1 ± 0.7 kcal/mol
Reactions of CNCB(C)N
* C.CNCB=N, barrier 82.9 ± 0.5 kcal/mol, ΔE = +34.5 ± 0.4 kcal/mol
* CB=N.CNC, barrier 83.0 ± 0.4 kcal/mol, ΔE = +32.2 ± 0.4 kcal/mol
* CB1CN1.CN, barrier 89.0 ± 0.4 kcal/mol, ΔE = +52.1 ± 0.4 kcal/mol